Computed activation energies (gas phase, electronic energies; from a machine-learned potential)

From C=COC(=O)C(O)O
→ C=COC(=O)C=O.O: activation energy 46.7 ± 0.3 kcal/mol  (loss of water)
→ O=CCC(=O)C(O)O: activation energy 58.2 ± 0.4 kcal/mol  ([1,3] shift of a group)
→ C[C@@H]1OC(=O)[C@H](O)O1: activation energy 58.4 ± 0.3 kcal/mol
→ C[C@@H]1OC(=O)[C@@H](O)O1: activation energy 58.6 ± 0.3 kcal/mol
→ O=C1OCCOC1O: activation energy 79.1 ± 0.4 kcal/mol
→ C=COC(O)=C(O)O: activation energy 83.9 ± 0.3 kcal/mol  ([1,3] hydrogen shift)
From CN=C=C[C@@H]1CC[C@@H]1C
→ C=CCC/C=C\C=N\C: activation energy 45.2 ± 0.7 kcal/mol